Calculated start, saddle point and product (gas phase, electronic energies; from a machine-learned potential, ±0.6 kcal/mol)

C=C(C)C(S)OCC → C=C(C)C=S.CCO (loss of ethanol)

20
reactant, positions in Å
C -1.38 2.00 -0.72
C -1.29 0.86 -0.04
C -2.46 -0.04 0.21
C 0.04 0.42 0.50
S 0.14 0.58 2.33
O 0.28 -0.89 0.07
C 1.64 -1.30 0.16
C 2.46 -0.81 -1.02
H -0.51 2.62 -0.90
H -2.33 2.34 -1.12
H -3.35 0.36 -0.26
H -2.26 -1.03 -0.19
H -2.65 -0.15 1.28
H 0.82 1.11 0.15
H -0.81 -0.32 2.59
H 2.06 -0.97 1.11
H 1.61 -2.39 0.18
H 2.51 0.27 -1.05
H 2.03 -1.17 -1.95
H 3.48 -1.19 -0.93

20
transition state, 36.5 kcal/mol above the reactant
C -0.95 1.99 -0.83
C -1.14 0.97 0.01
C -2.45 0.26 0.16
C -0.01 0.54 0.88
S -0.28 0.41 2.64
O 0.26 -0.97 0.63
C 1.64 -1.29 0.32
C 1.95 -0.96 -1.12
H 0.01 2.49 -0.90
H -1.75 2.38 -1.44
H -3.20 0.71 -0.49
H -2.34 -0.79 -0.10
H -2.78 0.31 1.19
H 0.92 1.04 0.61
H 0.04 -1.05 1.76
H 2.27 -0.74 1.02
H 1.73 -2.35 0.51
H 1.82 0.11 -1.32
H 1.29 -1.51 -1.79
H 2.98 -1.23 -1.34

20
product, 6.3 kcal/mol relative to the reactant
C -0.29 2.34 -0.48
C -0.73 1.52 0.50
C -2.04 0.81 0.44
C 0.15 1.35 1.65
S -0.13 0.38 2.93
O -0.09 -1.95 0.32
C 1.23 -1.71 -0.14
C 1.21 -1.66 -1.64
H 0.67 2.84 -0.40
H -0.88 2.53 -1.36
H -2.60 1.13 -0.44
H -1.88 -0.26 0.39
H -2.63 1.03 1.33
H 1.06 1.94 1.62
H -0.14 -1.75 1.25
H 1.61 -0.76 0.27
H 1.90 -2.50 0.21
H 0.58 -0.84 -1.98
H 0.80 -2.59 -2.04
H 2.21 -1.53 -2.04

Bond lengths, start to saddle to product (Å; atoms in order): C4–O6 1.40, 1.56, 3.56; S5–H15 1.34, 1.73, 2.71; O6–H15 2.80, 1.15, 0.96